Ring opening, calculated barrier and reaction energy (electronic energies, gas phase; machine-learned potential)

barrier, reaction energy in kJ/mol
CC1C=C1S(C)=O>>C/C=C\C#S(C)=O  111 ± 2  40 ± 2
C[SiH]1C2=[N+]1[CH-]O2>>C[SiH]1[C]N1C=O  42 ± 2  -129 ± 2
CBCC1N=C(CC)C1=O>>CBC/C=N/C(=C=O)CC  138 ± 3  27 ± 3
O=C(S)C1CN1>>C=[NH+]/C=C(\[O-])S  176 ± 2  28 ± 2
CC(=O)OC1C=C1N(C)C>>CC(=O)O/C=C\[C]N(C)C  180 ± 3  23 ± 3
COCC(=O)C1=CCC1>>C=CC(=C)C(=O)COC  146 ± 2  -20 ± 2
S[C@@]12N=C[C@@H]1[C@@]2(Cl)Br>>SC1=NC=CC1(Cl)Br  60 ± 9  -209 ± 2
CS(=O)C1=CC1CC(=O)O>>CS(=O)#C/C=C/CC(=O)O  113 ± 3  51 ± 3
NC1=C(Cl)OC1O>>N/C(=C/O)C(=O)Cl  76 ± 2  -161 ± 2
C[C@@]1(F)C(Cl)=CC=N[C@@H]1N>>C\C(F)=C(Cl)/C=C\N=C\N  149 ± 3  43 ± 3
CC(=O)NC1C=C1S(C)=O>>CC(=O)N/C=C\C#S(C)=O  109 ± 3  16 ± 3
CCC1=NN(S)C1>>C=C(CC)/N=N/S  99 ± 2  -50 ± 2
CS(=O)C1=CC1>>C=CC#S(C)=O  108 ± 2  44 ± 2
CCC1NC(O)=C(F)O1>>CC/C=[O+]\[C-](F)C(=N)O  199 ± 3  165 ± 3
CCC1N=CC(C)=C(S)O1>>CC/C=N\C=C(\C)C(=O)S  69 ± 3  13 ± 3